Calculated reaction energies (gas phase, electronic energies; reactants and products apart; closed-shell steps only; from a machine-learned potential, ±3 kJ/mol)

reactant: O=C=NCC[C:1]#[CH:2].[N+](#[CH:3])[O-:4]
product: O=C=NCC[c:1]1[cH:2][cH:3]n[o:4]1
bonds: formed C1-O4, C2-C3
reaction energy: -337 kJ/mol

reactant: C#CCCN=[C:1]=[O:2].[N+](#[CH:3])[O-:4]
product: C#CCC/N=[c:1]1/[o:2][cH:3]n[o:4]1
bonds: formed C1-O4, O2-C3
reaction energy: -103 kJ/mol

reactant: C#CC[CH2:1][N:2]=C=[O:3].[N+](#[CH:4])[O-:5]
product: C#CC[CH2:1][O:5][N+]#[C-:4].C(#[N:2])[OH:3]
bonds: broken C1-N2, C4-H6; formed C1-O5, O3-H6
reaction energy: 165 kJ/mol

* * *

reactant: C=C(C)C(CN)[NH:1][CH2:2][NH2:3]
product: C=C(C)C(CN)[N:1]=[CH2:2].[NH3:3]
bonds: broken N1-H4, C2-N3; formed N3-H4
reaction energy: 49 kJ/mol

reactant: C=C(C)C(CN)[NH:1][CH2:2][NH2:3]
product: C=C(C)C(CN)[NH2:1].[CH2:2]=[NH:3]
bonds: broken N1-C2, N3-H4; formed N1-H4
reaction energy: 74 kJ/mol

reactant: C[C:2](C(CN)NC[NH2:3])=[CH2:1]
product: C[C@H:2]1[C@@H](CN)NC[NH:3][CH2:1]1
bonds: broken N3-H4; formed C1-N3, C2-H4
reaction energy: -57 kJ/mol

reactant: C=C(C)[CH:1](NCN)[CH2:2][NH2:3]
product: C=C(C)[C:1](NCN)=[CH2:2].[NH3:3]
bonds: broken C1-H4, C2-N3; formed N3-H4
reaction energy: 25 kJ/mol

* * *

reactant: OC#CC1=C(Cl)[CH2:1][CH2:2][S:3]1
product: OC#CC(/C(Cl)=[CH:1]\[CH3:2])=[S:3]
bonds: broken C1-H4, C2-S3; formed C2-H4
reaction energy: 72 kJ/mol

reactant: OC#C[C:1]1=[C:2]([Cl:3])[CH2:4]CS1
product: OC#C[C:1]1([Cl:3])SC[CH:4]=[CH:2]1
bonds: broken C2-Cl3, C4-H5; formed C1-Cl3, C2-H5
reaction energy: 33 kJ/mol

reactant: O[C:1]#CC1=C(Cl)[CH2:2]CS1
product: O[CH:1]=C=C1SC[CH:2]=C1Cl
bonds: broken C2-H3; formed C1-H3
reaction energy: -42 kJ/mol

* * *

reactant: CC(C)(C)[CH2:1]N=[C:2]=O.c1n[cH:4][cH:3][nH]1
product: CC(C)(C)/[CH:1]=N/[C:2](=O)[CH:3]1NC=N[CH2:4]1
bonds: broken C1-H5; formed C2-C3, H5-C4
reaction energy: 27 kJ/mol

reactant: CC(C)(C)CN=[C:1]=[O:2].c1c[nH:3]cn1
product: CC(C)(C)C/N=[C:1](/[OH:2])[n:3]1ccnc1
bonds: broken N3-H4; formed C1-N3, O2-H4
reaction energy: 2 kJ/mol

* * *

reactant: C[C@H]1CC[C@@H](Cl)[P:1]2[C:2](=O)[C@H:3]12
product: C[C@H]1CC[C@@H](Cl)[P:1]=[CH:3]1.[O+]#[C-:2]
bonds: broken P1-C2, C2-C3
reaction energy: -38 kJ/mol

reactant: C[C@H]1CC[C@@H](Cl)[P:1]2[C:2](=O)[C@H:3]12
product: C[C@H]1CC[C@@H](Cl)[PH:1][C:3]1=[C:2]=O
bonds: broken P1-C2, C3-H4; formed P1-H4
reaction energy: -62 kJ/mol

reactant: C[C@H]1C[CH2:1][C@@H:2](Cl)[P:3]2[C@@H]1[C:4]2=O
product: C[C@H]1C[CH2:1][C:4](=O)[C@H]1/[P:3]=[CH:2]\Cl
bonds: broken C1-C2, P3-C4; formed C1-C4
reaction energy: -39 kJ/mol

* * *

reactant: Cc1ccc(/[CH:1]=C/[N:2]=[N+:3]=[N-])cc1
product: Cc1ccc([CH:1]2C=[N:2]2)cc1.N#[N:3]
bonds: broken N2-N3; formed C1-N2
reaction energy: -105 kJ/mol

* * *

reactant: O=C=NC[CH:1]=[O:2].c1c[cH:4]o[cH:3]1
product: O=C=NC[C@@H:1]1[O:2][C@@H:3]2C=C[C@H:4]1O2
bonds: formed C1-C4, O2-C3
reaction energy: 12 kJ/mol

reactant: O=C[CH2:1]N=[C:2]=O.c1c[cH:3][cH:4]o1
product: O=C/[CH:1]=N\[C:2](=O)[CH:3]1C=CO[CH2:4]1
bonds: broken C1-H5; formed C2-C3, H5-C4
reaction energy: 37 kJ/mol

* * *

reactant: CN(C)[CH3:2].O=C=NC[SiH3:1]
product: CN(C)[CH2:2][SiH2:1]CN=C=O.[H:3][H:4]
bonds: broken Si1-H3, C2-H4; formed Si1-C2, H3-H4
reaction energy: 31 kJ/mol

reactant: CN(C)[CH3:3].[SiH3]CN=[C:1]=[O:2]
product: CN(C)[CH2:3]/[C:1](=N\C[SiH3])[OH:2]
bonds: broken C3-H4; formed C1-C3, O2-H4
reaction energy: -18 kJ/mol